Calculated relative energies of isomers, kJ/mol (gas phase, no zero-point energy; best shapes found; ±2 kJ/mol)

| isomer | energy |
|---|---|
| CC(F)C(=S)C=C=O | 0 |
| CC(F)C(S)=C=C=O | 82 |
| CC(F)C(=S)C#CO | 158 |
| C/C(F)=C(\S)C#CO | 168 |

---

| isomer | energy |
|---|---|
| CC1=NC(S)P1Br | 0 |
| CC(P)(Br)N=C=S | 22 |
| CC1(Br)NC(=S)P1 | 24 |
| CC1(Br)N=C(S)P1 | 72 |
| CC1(Br)NC(S)=P1 | 73 |
| C/C(Br)=N\C(=P)S | 81 |
| CC1=NC(S)(Br)P1 | 90 |

---

| isomer | energy |
|---|---|
| CC/C(N)=N/C(Cl)(C=S)CO | 0 |
| CC[C@@H](N)/N=C(\Cl)[C@H](O)C=S | 37 |
| CC/C(N)=N/[C@@]1(Cl)[C@H](O)[C@H]1S | 41 |

---

| isomer | energy |
|---|---|
| C#CC/C=[NH+]/CN | 0 |
| C#CC/C=N/C[NH3+] | 37 |
| C#C/C=C/[NH2+]CN | 43 |